Calculated reactions (electronic energies, gas phase; closed-shell steps only; machine-learned potential)

From F/C=C/Br
* C#CBr.F, activation energy 81.7 ± 0.3 kcal/mol  (loss of hydrogen fluoride)

* * *

From FC(F)(F)/C=C\Br
* F.FC(F)=C=CBr, activation energy 81.4 ± 0.5 kcal/mol  (loss of hydrogen fluoride)
* F[C@H]1[C@@H](Br)C1(F)F, activation energy 84.2 ± 0.5 kcal/mol

* * *

From Br/C=C/Cc1ccccc1
* BrC/C=C/c1ccccc1, activation energy 72.1 ± 0.7 kcal/mol  ([1,3] hydrogen shift)
* BrC1=CCC2=CCC=CC12, activation energy 84.2 ± 0.7 kcal/mol
* Br/C=C/C=C1/C=CC=CC1, activation energy 94.2 ± 0.8 kcal/mol  (hydrogen shift)
* Br/C=C/CC1=C=CC=CC1, activation energy 110.4 ± 0.8 kcal/mol  ([1,5] hydrogen shift)

* * *

From CS(=O)/C=C\Br
* C[S+](O)/[C-]=C\Br, activation energy 44.9 ± 0.5 kcal/mol  ([1,3] hydrogen shift)
* [CH2-][S+](O)/C=C\Br, activation energy 50.7 ± 0.4 kcal/mol  ([1,3] hydrogen shift)
* C#C.CS(=O)Br, activation energy 58.0 ± 0.4 kcal/mol  (loss of acetylene)
* C=C(Br)S(C)=O, activation energy 92.7 ± 0.6 kcal/mol